Calculated relative energies of isomers, kJ/mol (electronic energies, gas phase; best shapes found)

CCCC(F)N=C=C=C=O  0
CCC/C=N\C#CC(=O)F  16 ± 3
CCC/C(F)=N/C#CC=O  47 ± 3

CC(=S)/C=C(\Br)C(C)C  0
C=C1CC(Br)(C(C)C)S1  1 ± 3
CC(C)=C(Br)/C=C(\C)S  2 ± 3
C=C(S)/C=C(\Br)C(C)C  20 ± 3
CC(S)=C=C(Br)C(C)C  60 ± 3

C=C(F)C[SiH3]  0
C=C([SiH3])CF  21 ± 1
FC/C=C\[SiH3]  25 ± 1
F[C@@H]1C[C@@H]1[SiH3]  47 ± 1

C=COC(=O)C(C)C  0
CC(C)C(=O)CC=O  5 ± 1
CC(C)C(=O)C1CO1  104 ± 1
CC(C)=C(O)C1CO1  128 ± 1
CC(C)/C(O)=C1/CO1  195 ± 1